Lowest calculated barriers found (gas phase, no zero-point energy; relative to separate molecules; products apart, ions in contact; from a machine-learned potential)

From C=C1N=C[C@@](C)(O)[C@]1(N)O
  C=C1N=CC(C)(O)C1=O.N   barrier 36 ± 1 kcal/mol, energy change +9 ± 1 kcal/mol  (loss of ammonia)
  C=C1C=NC(=C)C1(N)O.O   barrier 73 ± 1 kcal/mol, energy change +14 ± 1 kcal/mol  (loss of water)
  C[C@@]1(O)C=N[C@]2(C)N[C@]12O   barrier 76 ± 2 kcal/mol, energy change +14 ± 1 kcal/mol
From FN1CSCO1.O=C=C1CS1
  O=C(C1=[S+]C1)N1CSCO1.[F-]   barrier 24 ± 2 kcal/mol, energy change +15 ± 2 kcal/mol  (substitution at nitrogen)
  O=C(F)C1(N2CSCO2)CS1   barrier 27 ± 2 kcal/mol, energy change -83 ± 1 kcal/mol
From C[C@@]1(C=S)CCC[C@H]1O
  C/C(=C\S)CCCC=O   barrier 32 ± 1 kcal/mol, energy change +8 ± 1 kcal/mol
  C=C1CCCC1O.C=S   barrier 68 ± 2 kcal/mol, energy change +31 ± 1 kcal/mol
  CC1(C=S)C=CCC1.O   barrier 75 ± 1 kcal/mol, energy change +13 ± 1 kcal/mol  (loss of water)
  CC(C=S)CCCC=O   barrier 84 ± 1 kcal/mol, energy change +9 ± 1 kcal/mol
  C[C@@]12CCC[C@H]1OSC2   barrier 93 ± 2 kcal/mol, energy change +9 ± 1 kcal/mol